Easiest reactions found, calculated (gas phase, electronic energies; products apart; machine-learned potential, ±0.6 kcal/mol)

NC1(N=C=S)CCC1

| product | barrier (kcal/mol) | reaction energy (kcal/mol) |
|---|---|---|
| N#CS.NC1=CCC1 | 31.0 | 32.9 |
| NC(=S)N=C1CCC1 | 49.0 | 0.7 |
| NC1=NC(=S)CCC1 | 57.3 | -20.2 |
| N.S=C=NC1=CCC1 | 76.5 | 20.8 |
| CCCC(=N)N=C=S | 89.9 | -10.8 |


C=C(C)OC(CO)OCN

| product | barrier (kcal/mol) | reaction energy (kcal/mol) |
|---|---|---|
| CC(=O)CC(CO)OCN | 52.3 | -15.5 |
| C=C(C)OC(O)CO.C=N | 54.2 | 19.1 |
| C=C(C)O/C=C\O.NCO | 76.2 | 18.1 |
| C=C(C)OC(N)CO.C=O | 76.6 | 13.4 |


C=C(O)/N=C(\O)C(=C)Br

| product | barrier (kcal/mol) | reaction energy (kcal/mol) |
|---|---|---|
| C=C(Br)C(=O)/N=C(\C)O | 13.9 | -17.3 |
| C=C(Br)/C(O)=N/C(C)=O | 51.1 | -20.9 |


CC1(OCl)C=CCCC1

| product | barrier (kcal/mol) | reaction energy (kcal/mol) |
|---|---|---|
| CC1(Cl)CCCC=CO1 | 42.4 | -30.2 |
| C=C1C=CCCC1.OCl | 52.0 | 17.5 |
| CC1=CC=CCC1.OCl | 55.0 | 17.4 |